[R]C=CCCl with formic acid (addition): calculated barriers for 6 substituents R (electronic energies, gas phase; relative to separate molecules; lowest routes found; machine-learned potential, ±0.7 kcal/mol)

R = aminomethyl: NC/C=C/CCl.O=CO → NCC(/C=C/Cl)C(O)O

| R | barrier (kcal/mol) | reaction energy (kcal/mol) |
|---|---|---|
| cyanomethyl | 42.5 | -0.4 |
| aminomethyl | 42.2 | -5.3 |
| 2-hydroxyethyl | 44.8 | 0.3 |
| fluoromethyl | 42.7 | -3.0 |
| dihydroxyboryl | 44.4 | 1.7 |
| H | 41.3 | -3.4 |